Computed reactions, easiest found (electronic energies, gas phase; reactants and products apart; closed-shell steps only; ±0.04 eV)

Start: FB(F)F.O=C(O)Cc1ccccn1

| product | barrier (eV) | reaction energy (eV) |
|---|---|---|
| O=C(F)Cc1ccccn1.OB(F)F | 1.22 | 0.86 |

---

Start: FB(F)F.O=[N+]([O-])c1ccccn1

| product | barrier (eV) | reaction energy (eV) |
|---|---|---|
| Fc1ccccn1.O=NOB(F)F | 1.84 | 0.31 |

---

Start: COC(=O)c1ccccn1.FB(F)F

| product | barrier (eV) | reaction energy (eV) |
|---|---|---|
| CF.O=C(OB(F)F)c1ccccn1 | 2.46 | 0.69 |